Ring opening: 15 computed examples (gas phase, no zero-point energy; closed-shell steps only; ±0.5 kcal/mol)

reaction energy in kcal/mol
C1=NN=CNC1>>C=C/N=N/C=N  15
CNOC1SN1[SiH3]>>CNO/C=[N+](\[SiH3])[S-]  -2
COC1=C(O)C(C)(C)C=C=N1>>C#C/N=C(/OC)C(O)=C(C)C  -14
CC1(O)OC=C1Br>>C/C(O)=C(\Br)C=O  -32
CC1=C(C)C12NS2>>CC1=C(C)[C-]1[S+]=N  12
CC1(CON)C=C(O)C1>>C=C(O)/C=C(\C)CON  -6
OC1O[C]C=C1[SiH3]>>O=C=C/C([SiH3])=C\O  -39
C=C1CN=C1N>>C=C=C(N)N=C  19
C/C=C(\C)C1=C(O)C1>>C=C([C]O)/C(C)=C/C  14
O=CC1(Br)C=CO1>>O=C/C=C(/Br)C=O  -25
FC1=C(Br)CO1>>C=C(Br)C(=O)F  -42
CC1=CC2(CS2)C1>>C=C(C)/C=C1\CS1  -2
CC(C)C1=CC(=S)N1>>CC(C)C(=N)C=C=S  -10
FCC12C=CN1C2>>FCC1=CC=NC1  -54
C=CC1CC=C1S>>C=C/C=C(/S)C=C  -11